[R]CC=C=O with hydrogen fluoride (addition): calculated barriers against R (gas phase, no zero-point energy; relative to separate molecules; lowest routes found; machine-learned potential, ±0.5 kcal/mol)

R = phenoxy: F.O=C=CCOc1ccccc1 → O=C(F)CCOc1ccccc1

barrier, reaction energy (kcal/mol)
carbamoyl: 25.0, -33.6
aminomethyl: 25.9, -32.3
phenoxy: 28.6, -32.2
4-fluorophenyl: 28.8, -33.0
ethynyl: 29.0, -33.7
ethyl: 29.2, -32.8
phenyl: 29.6, -33.0
silyl: 29.6, -32.7
chloro: 29.9, -31.9
2-thienyl: 29.9, -32.5
trifluoromethyl: 30.1, -32.6
methoxy: 30.8, -31.7
hydroxy: 31.4, -33.2
dihydroxyboryl: 35.0, -30.7